Calculated barriers (electronic energies, gas phase; relative to separate molecules; closed-shell steps only)

reaction, barrier (kcal/mol)
CC[C@H](O)[C@@H](F)[C@@H](C)CF >> CCC(O)/C=C(\C)CF.F  59.2 ± 0.7
CC[C@H](O)[C@@H](F)[C@@H](C)CF >> CC/C(O)=C\C(C)CF.F  71.3 ± 0.7
CC[C@H](O)[C@@H](F)[C@@H](C)CF >> CC/C=C(/F)C(C)CF.O  78.9 ± 0.7
CC[C@H](O)[C@@H](F)[C@@H](C)CF >> CC.C[C@@H](CF)[C@H](F)C=O  101.2 ± 0.7
CO[C@]1(N)CO[C@@H]1C >> CC1OCC1=N.CO  59.6 ± 0.6
CO[C@]1(N)CO[C@@H]1C >> COC(=N)C(C)OC  70.6 ± 0.6
C/C=N\Nc1cnc(C)o1 >> C/C=N\[NH+]=C=C/N=C(/C)[O-]  49.0 ± 0.7
C/C=N\Nc1cnc(C)o1 >> C/C=N\N=C1\CN=C(C)O1  73.3 ± 0.7
C/C=N\Nc1cnc(C)o1 >> C[C]NNc1cnc(C)o1  81.2 ± 0.7
COC1(/C(O)=C(\F)P)C=C1Br >> C=O.O/C(C1=CC1Br)=C(/F)P  42.0 ± 0.8
COC1(/C(O)=C(\F)P)C=C1Br >> C=O.O/C(=C1C=C\1Br)C(F)P  56.1 ± 0.8
CC[C@H](O)[C@@H]1C=C1N >> CCC=O.NC1=CC1  32.9 ± 0.6
CC[C@H](O)[C@@H]1C=C1N >> CC/C=C/C=C=N.O  52.0 ± 0.6
CC[C@H](O)[C@@H]1C=C1N >> C/C=C\C1C=C1N.O  73.6 ± 0.6
CC[C@H](O)[C@@H]1C=C1N >> CCC(O)CC=C=N  79.0 ± 0.6
CC[C@H](O)[C@@H]1C=C1N >> CC/C=C1C=C\1N.O  82.7 ± 0.6
C=C=C=CS.OC(F)(F)S >> C=C=CC(S)SC(O)(F)F  31.6 ± 2.1
C=C=C=CS.OC(F)(F)S >> CC#CC(S)SC(O)(F)F  32.9 ± 0.8
C=C=C=CS.OC(F)(F)S >> C=C(/C=C/S)SC(O)(F)F  33.0 ± 2.1
C=C=C=CS.OC(F)(F)S >> C=C/C(=C/S)SC(O)(F)F  42.2 ± 2.1
CCP1[C@H](Br)[C@H](C)[C@@]1(C)Br >> CCP(Br)[C@]1(C)[C@@H](C)[C@H]1Br  46.2 ± 0.7
CCP1[C@H](Br)[C@H](C)[C@@]1(C)Br >> Br.C=C1[C@@H](C)[C@@H](Br)P1CC  51.2 ± 0.7
CC1(Cl)CNCO1 >> C=NCC(C)=O.Cl  25.0 ± 0.5
CC1(Cl)CNCO1 >> C=C1CNCO1.Cl  31.1 ± 0.5
CC1(Cl)CNCO1 >> CC1=CNCO1.Cl  34.5 ± 0.5
CC1(Cl)CNCO1 >> ClCC1CNCO1  67.1 ± 0.5
CC1(Cl)CNCO1 >> C=C(Cl)CNCO  74.9 ± 0.5
CC1(Cl)CNCO1 >> C/C(Cl)=C/NCO  90.8 ± 0.5
CCCCOC(C)Cl >> C=COCCCC.Cl  41.9 ± 0.6
CCCCOC(C)Cl >> C[C@H]1CCO[C@@H]1C.Cl  58.5 ± 0.6
CCCCOC(C)Cl >> CCCCOCCCl  73.2 ± 0.6
CC1=NNC=CC1N >> CC#N.N=C/C=C/N  41.1 ± 0.6
CC1=NNC=CC1N >> CC#N.N=C/C=C\N  42.6 ± 0.6
CC1=NNC=CC1N >> Cc1cccnn1.N  45.1 ± 0.6
CC1=NNC=CC1N >> CC1=C(N)C=C[NH2+][N-]1  46.3 ± 0.6
CC1=NNC=CC1N >> C[C@]12N=NC[C@H]1[C@H]2N  73.2 ± 0.6
CC1=NNC=CC1N >> C=C1[C@H](N)C[C@@H]2NN12  92.7 ± 0.6
BCN1OCC=C(N)C1S >> BC[NH+]1OCC=C(N)C1[S-]  28.7 ± 0.7
BCN1OCC=C(N)C1S >> BCN([O-])C(S)C(=[NH2+])C=C  53.4 ± 2.1
BCN1OCC=C(N)C1S >> B/C=N/C(S)/C(N)=C\CO  57.6 ± 0.7
C=C=C=CC(C=O)OC >> CO[C@H]1[C@@H]2C#CCO[C@@H]21  47.1 ± 0.4
C=C=C=CC(C=O)OC >> C=C=C=C/C=C/O.C=O  54.8 ± 0.4
C=C=C=CC(C=O)OC >> CC#C/C=C(\C=O)OC  59.2 ± 0.4
C=C=C=CC(C=O)OC >> CO/C=C/C#CCC=O  59.4 ± 0.4
C=C=C=CC(C=O)OC >> C=CC1=CC1(C=O)OC  60.3 ± 0.4
C=C=C=CC(C=O)OC >> C=C=C=C/C(=C\O)OC  69.6 ± 0.4
C=C=C=CC(C=O)OC >> CC#C/C=C\OC.[C-]#[O+]  76.5 ± 2.1